[3,3] sigmatropic shift, calculated (gas phase, electronic energies; closed-shell steps only; ±0.7 kcal/mol)

barrier, reaction energy in kcal/mol
C=CSC(C)(N)/C=C(/C)F>>C/C(N)=C/C(C)(F)CC=S  21.9  -9.2
C=NC(C)(CN=O)C(=C)C>>C=NOC/N=C(/C)C(=C)C  29.4  -13.1
CC(=C=N)CSC=O>>C=C(C)C(=N)OC=S  32.6  -2.8
C#CN(OCS)SC=O>>S=COC=C=NOCS  34.3  -13.5
C=C(CCC)NN(C)C=N>>CCCC(=N)CN/C=N/C  37.4  -23.1
N#CCC(=S)C(=S)C=O>>C=C=NSC(=C=S)C=O  43.3  29.4
C=C(C)[C@@H]1C[C@@](C)(O)C(=O)O1>>CC1=CCC(C)(O)C(=O)OC1  47.7  7.6
CC/C(C)=C\C(=O)C(Cl)C=O>>CCC(C)(C=C=O)O/C=C/Cl  47.7  20.1
C=NC(=C)C(=C)C(F)=S>>C=C=NCSC(F)=C=C  53.4  33.2
N=C1NCC(=C=C=O)O1>>O=C1C#CCNC(=O)N1  63.8  4.1